Lowest calculated barriers found (gas phase, electronic energies)

product, barrier, reaction energy (kcal/mol)

O=C1CC(Br)=C=NS1
N#CC1(Br)CC(=O)S1	10.8 ± 2.1	-45.3 ± 0.6  ([1,3] shift of a group)


CCC(/C=C\O)=C(/N)Br
CC/C(=C/CO)C(=N)Br	38.7 ± 0.6	2.0 ± 0.6  ([1,5] hydrogen shift)
CCC1=C[C@H](O)[C@]1(N)Br	58.1 ± 0.7	9.0 ± 0.6  (ring closure (ring of 4))